Loss of methane, calculated (gas phase, electronic energies; products apart, ions in contact; closed-shell steps only; machine-learned potential, ±0.6 kcal/mol)

(barrier, reaction energy; kcal/mol)
B/C(C(=C)C)=C(\N)O → BC(=C=C)C(N)=O.C: 57, 15
CCNC(C)(O)CCl → C.CCNC(=O)CCl: 75, -5
CC(=O)[NH+]1CC1 → C.[O+]#CN1CC1: 83, 36
CO[C@@](C)(O)[C@@H](O)F → C.COC(=O)C(O)F: 86, 1
CC1COCCC1=C=N → C.N#CC1=CCOCC1: 87, -6
CC[Si@@H]1CCN[C@]1(C)O → C.CC[SiH]1CCN=C1O: 96, 3